Calculated reactions (gas phase, electronic energies; relative to separate molecules; machine-learned potential, ±0.8 kcal/mol)

CC(C)/[N:3]=C/[SH:4].NN(S)C[N:2]=[CH2:1] → CC(C)[N:3](C=[S:4])[CH2:1][NH:2]CN(N)S (addition): broken S4–H5; formed C1–N3, N2–H5; energy change -28.8 kcal/mol   activation energy 12.2 kcal/mol

C=NCN(N)[SH:1].CC(C)/[N:2]=[CH:3]/S → C=NCN(N)[S:1][N:2](C(C)C)[CH2:3]S (addition): broken S1–H4; formed S1–N2, H4–C3; energy change -9.8 kcal/mol   activation energy 46.5 kcal/mol